Dissociation, calculated barrier and reaction energy (gas phase, electronic energies; products in contact)

barrier, reaction energy in kJ/mol
COC[Br+]C(C)S | CC=[SH+].COCBr | 4 ± 2 | -1 ± 2
C[C@@H]1N[C@@](S)(Br)[Si@@](C)(F)O1 | C[C@@H]1[NH+]=C(S)[Si@@](C)(F)O1.[Br-] | 63 ± 3 | -26 ± 3
CC(C)NC(N)S | CC(C)NC=[NH2+].[SH-] | 96 ± 2 | 22 ± 2
CCC(Cl)SN | CC/C=[S+]\N.[Cl-] | 152 ± 2 | 147 ± 2
C/C(O)=C(\Br)OC=S | C#[S+].C/C(O)=C(/[O-])Br | 210 ± 9 | 193 ± 9